Computed reactions, easiest found (gas phase, electronic energies; products apart; closed-shell steps only; from a machine-learned potential, ±0.7 kcal/mol)

# CC(Cl)C(N)=O
  CC(Cl)C(=N)O   barrier 47.2 kcal/mol   energy change 12.4 kcal/mol
  C=CC(N)=O.Cl   barrier 57.4 kcal/mol   energy change 19.8 kcal/mol
  C/C(Cl)=C(/N)O   barrier 66.9 kcal/mol   energy change 23.1 kcal/mol
  NC(=O)CCCl   barrier 73.5 kcal/mol   energy change 1.2 kcal/mol
  CCCl.N=C=O   barrier 88.8 kcal/mol   energy change 16.5 kcal/mol

---

# CC(Cl)[Si](C)(C)C
  CC(C)[Si](C)(C)Cl   barrier 54.3 kcal/mol   energy change -29.5 kcal/mol
  C=C[Si](C)(C)C.Cl   barrier 54.6 kcal/mol   energy change 19.9 kcal/mol
  C.C=[Si](C)C(C)Cl   barrier 93.7 kcal/mol   energy change 53.4 kcal/mol
  C=[Si](C)C.CCCl   barrier 95.2 kcal/mol   energy change 52.3 kcal/mol
  C.C[Si]1(C)CC1Cl   barrier 101.4 kcal/mol   energy change 41.6 kcal/mol

---

# CC(=O)OC(Cl)CP(C)C
  CC(=O)Cl.CP(C)CC=O   barrier 39.9 kcal/mol   energy change 19.1 kcal/mol
  CC(=O)O/C=C/P(C)C.Cl   barrier 48.2 kcal/mol   energy change 18.2 kcal/mol
  CC(=O)O.CP(C)/C=C/Cl   barrier 51.0 kcal/mol   energy change 15.7 kcal/mol
  C=C=O.CP(C)CC(O)Cl   barrier 76.1 kcal/mol   energy change 37.6 kcal/mol
  CC(=O)CP(C)CC(O)Cl   barrier 82.3 kcal/mol   energy change 8.5 kcal/mol

---

# C#CCCC(Cl)C(F)(F)F
  C=C(Cl)C(F)(F)F.C=C=C   barrier 60.5 kcal/mol   energy change 28.3 kcal/mol
  C#CC/C=C/C(F)(F)F.Cl   barrier 69.5 kcal/mol   energy change 17.9 kcal/mol
  C#CC/C=C\C(F)(F)F.Cl   barrier 72.9 kcal/mol   energy change 21.1 kcal/mol
  C#CCCC(F)C(F)(F)Cl   barrier 79.6 kcal/mol   energy change 11.9 kcal/mol
  C#CCCC(Cl)=C(F)F.F   barrier 81.1 kcal/mol   energy change 32.3 kcal/mol
  C#CCC(CCl)C(F)(F)F   barrier 87.8 kcal/mol   energy change -0.2 kcal/mol